Calculated reactions (electronic energies, gas phase; relative to separate molecules)

From C=CC(=C)C.N=CC(N)=O

| product | barrier (eV) |
|---|---|
| CC1=CCC(C(N)=O)NC1 | 1.08 ± 0.03 |
| C=CC(=C)CC(N)C(N)=O | 1.45 ± 0.03 |
| C=C=C(C)CC(N)C(N)=O | 1.97 ± 0.03 |
| C=C(C)C(C)OC(=N)C=N | 2.15 ± 0.03 |
| C=C(C)C1CNC=C(N)O1 | 3.29 ± 0.03 |


From C=CC(=C)C.N=CCC(=O)O

| product | barrier (eV) |
|---|---|
| C=CC(C)(C)N/C=C/C(=O)O | 1.54 ± 0.03 |
| C=CC(=C)CC(O)(O)CC=N | 1.85 ± 0.03 |
| CC(C)=CCC(=N)CC(=O)O | 1.87 ± 0.09 |
| C=C=C(C)CC(N)CC(=O)O | 1.94 ± 0.03 |


From C=CC(=C)C.N=CCCl

| product | barrier (eV) |
|---|---|
| CC1=CCNC(CCl)C1 | 1.17 ± 0.03 |
| C=C(C)C(C)N/C=C\Cl | 1.69 ± 0.03 |
| C=CC(C)CN/C=C/Cl | 1.83 ± 0.03 |


From C=CC(=C)C.CP(C)C=N

| product | barrier (eV) |
|---|---|
| CC1=CCC(P(C)C)NC1 | 0.96 ± 0.03 |
| CC1=CCNC(P(C)C)C1 | 1.22 ± 0.03 |
| C=CC(=C)CNCP(C)C | 1.86 ± 0.03 |


From C=CC(=C)C.N=Cc1ccccc1

| product | barrier (eV) |
|---|---|
| CC1=CC[C@@H]2C=CC=C(C=N)[C@@H]2C1 | 1.59 ± 0.04 |
| CC1=CC[C@@H]2C=C(C=N)C=C[C@@H]2C1 | 1.66 ± 0.04 |
| CC1=CC[C@@H]2C(C=N)=CC=C[C@@H]2C1 | 1.67 ± 0.04 |
| C=C(C)/C=C\C1C=CCC(C=N)=C1 | 2.82 ± 0.04 |


From C=CC(=C)C.CC(=O)C=N

| product | barrier (eV) |
|---|---|
| CC(=O)C1CC(C)=CCN1 | 1.04 ± 0.03 |
| C=CC(=C)CC(N)C(C)=O | 1.18 ± 0.03 |
| CC1=CCOC(C)(C=N)C1 | 1.20 ± 0.03 |
| CC1=CCC(C)(C=N)OC1 | 1.29 ± 0.03 |
| C=CC(=C)CC(C)(O)C=N | 1.42 ± 0.03 |
| C=C(C=N)OC(C)C(=C)C | 1.83 ± 0.03 |